Computed activation energies (gas phase, no zero-point energy; ±0.6 kcal/mol)

O=C1CCCO[C:2]1([CH3:1])[Cl:3]>>O=C1CCCO[C:2]1=[CH2:1].[ClH:3]
broken C1–H4, C2–Cl3; formed Cl3–H4
Ea = 41.3 kcal/mol

CC1(Cl)OCC[CH2:1]C1=[O:2]>>CC1(Cl)OCC[CH:1]=C1[OH:2]
broken C1–H3; formed O2–H3
Ea = 71.6 kcal/mol

C[C:1]1(Cl)C(=[O:4])CC[CH2:3][O:2]1>>C/[C:1](Cl)=C(/CC[CH:3]=[O:2])[OH:4]
broken C1–O2, C3–H5; formed O4–H5
Ea = 74.1 kcal/mol

C[C:1]1(Cl)C(=[O:4])CC[CH2:3][O:2]1>>C/[C:1](Cl)=C(\CC[CH:3]=[O:2])[OH:4]
broken C1–O2, C3–H5; formed O4–H5
Ea = 78.5 kcal/mol

CC1(Cl)C(=O)C[CH2:3][CH2:2][O:1]1>>CC(Cl)(C(=O)C[CH:3]=[CH2:2])[OH:1]
broken O1–C2, C3–H4; formed O1–H4
Ea = 82.0 kcal/mol

CC1(Cl)OC[CH2:1]C[C:2]1=[O:3]>>C[C@@]1(Cl)OC[C@H:1]2C[C@@:2]12[OH:3]
broken C1–H4; formed C1–C2, O3–H4
Ea = 91.8 kcal/mol

C[C@H]1C(=O)C[NH:1][C@:2]1(C)[OH:3]>>CC(C(=O)C[NH2:1])[C:2](C)=[O:3]
broken N1–C2, O3–H4; formed N1–H4
Ea = 40.2 kcal/mol

C[C@H:1]1C(=O)CN[C@:2]1(C)[OH:3]>>C[C:1]1=[C:2](C)NCC1=O.[OH2:3]
broken C1–H4, C2–O3; formed O3–H4
Ea = 49.4 kcal/mol

C[C@H]1C(=O)C[NH:1][C@:2]1(C)[OH:3]>>CC1C(=O)C[N:1]=[C:2]1C.[OH2:3]
broken N1–H4, C2–O3; formed O3–H4
Ea = 50.2 kcal/mol

C[C@H:1]1C(=[O:2])CN[C@:3]1(C)[OH:4]>>C/[CH:1]=C(\CN[C:3](C)=[O:4])[OH:2]
broken C1–C3, O4–H5; formed O2–H5
Ea = 51.2 kcal/mol

C[C@H]1C(=O)CN[C@:1]1([CH3:2])[OH:3]>>CC1C(=O)CN[C:1]1=[CH2:2].[OH2:3]
broken C1–O3, C2–H4; formed O3–H4
Ea = 52.5 kcal/mol

C[C@@H]1[C@@](C)(O)[NH:3]C[C:1]1=[O:2]>>C[C@@H]1[C@@](C)(O)[N:3]2C[C@@:1]12[OH:2]
broken N3–H4; formed C1–N3, O2–H4
Ea = 82.5 kcal/mol